[3,3] sigmatropic shift, calculated (electronic energies, gas phase; closed-shell steps only; ±3 kJ/mol)

(barrier; kJ/mol)
C=C=C=C(C#N)C(=O)OC=O → C=C=C(OC=O)C(=C=O)C#N: 128
CC(=O)O[S+](C)/C=C\C#N → C/[S+]=C\C(C#N)OC(C)=O: 142
C/C(=C/S)N(C)C=C=N → C#CNC(S)/C(C)=N\C: 216
O=CC1CC=CS1 → S=CC1CC=CO1: 203
C=C=C=C=NCC=C → C=C=C(C#N)CC=C: 79
C=NOCC=O → C=COCN=O: 253